[1,6] shift of a group: 5 computed examples (gas phase, no zero-point energy; closed-shell steps only; ±0.8 kcal/mol)

(reaction energy; kcal/mol)
- COP(=O)([O-])OCC1CO1 → COP1(=O)OCC([O-])CO1: 10.1
- COP(=O)([O-])OCC1CC1 → [CH2-]C1COP(=O)(OC)OC1: 48.3
- COP(=O)([O-])OCC1CCC1 → [CH2-]C1CCOP(=O)(OC)OC1: 57.1
- CC(C)(N)B(O)CC1=[S+][BH2-]1 → CC1(C)[NH2+][BH2-]C(=S)CB1O: -22.2
- COC(=O)COP(=O)([O-])OC → COP(=O)(OC)OCC(=O)[O-]: 7.6